Easiest reactions found, calculated (electronic energies, gas phase; reactants and products apart; closed-shell steps only; ±2 kJ/mol)

Start: C=C=C=CSC(C)N
→ C=C=CC=S.CC=N: barrier 162 kJ/mol; reaction energy +44 kJ/mol
→ C#CC=C.CC(N)=S: barrier 166 kJ/mol; reaction energy +2 kJ/mol
→ C=C=CC=S.C=CN: barrier 195 kJ/mol; reaction energy +57 kJ/mol

Start: CCCC(C)N(C)OC
→ CCC/C(C)=N/C.CO: barrier 246 kJ/mol; reaction energy -85 kJ/mol  (loss of methanol)

Start: CC1(Cl)BC1.COCC(=S)S
→ C=C(Cl)C[BH2-]/[S+]=C(/S)COC: barrier 72 kJ/mol; reaction energy -121 kJ/mol

Start: O=C1NCOO1.O=C=CCCF
→ O/C(=C\CCF)OC1=NCOO1: barrier 67 kJ/mol; reaction energy +9 kJ/mol  (addition)
→ O=CC(CCF)OC1=NCOO1: barrier 255 kJ/mol; reaction energy +2 kJ/mol  (addition)

Start: BC1CC=C(C=O)C1
→ B.O=CC1=CC=CC1: barrier 89 kJ/mol; reaction energy +113 kJ/mol
→ O=CC1=CCCBC1: barrier 174 kJ/mol; reaction energy -71 kJ/mol
→ O=CC1=CCBCC1: barrier 179 kJ/mol; reaction energy -71 kJ/mol
→ B1OC=C2CCC1C2: barrier 232 kJ/mol; reaction energy -55 kJ/mol
→ B1OCC2=CCC1C2: barrier 241 kJ/mol; reaction energy -61 kJ/mol
→ BC/C(C=O)=C\C=C: barrier 354 kJ/mol; reaction energy +45 kJ/mol

Start: ClCC1=CON1.OC(Cl)CBr
→ ClC[C@@H]1NO[C@H]1O[C@@H](Cl)CBr: barrier 187 kJ/mol; reaction energy -93 kJ/mol  (addition)